Calculated reaction path (gas phase, no zero-point energy; ±0.6 kcal/mol)

CC=C=CCC(C)F → CC=C=C/C=C/C.F (loss of hydrogen fluoride)

Reactant (Å):
C 2.405 0.181 2.059
C 2.170 0.670 0.658
C 1.524 -0.010 -0.253
C 0.846 -0.704 -1.132
C -0.648 -0.618 -1.317
C -1.367 0.165 -0.245
C -2.835 0.359 -0.533
F -1.251 -0.530 0.962
H 3.471 0.125 2.277
H 1.965 -0.803 2.201
H 1.957 0.865 2.780
H 2.555 1.649 0.395
H 1.381 -1.384 -1.786
H -0.865 -0.158 -2.285
H -1.069 -1.626 -1.350
H -0.873 1.126 -0.086
H -2.964 0.966 -1.428
H -3.317 0.862 0.302
H -3.323 -0.603 -0.689

Transition state (Å), 59.0 kcal/mol above it:
C 2.630 0.238 1.885
C 2.251 0.740 0.520
C 1.536 0.056 -0.336
C 0.796 -0.649 -1.158
C -0.690 -0.635 -1.192
C -1.440 0.200 -0.348
C -2.837 0.586 -0.649
F -1.802 -1.266 0.890
H 3.714 0.171 1.981
H 2.201 -0.744 2.070
H 2.276 0.923 2.656
H 2.606 1.723 0.231
H 1.285 -1.322 -1.852
H -1.159 -0.926 -2.124
H -1.147 -1.402 -0.261
H -0.921 0.746 0.430
H -2.802 1.514 -1.226
H -3.406 0.758 0.259
H -3.328 -0.175 -1.251

Product (Å), at 7.3 kcal/mol:
C 2.412 -0.025 1.984
C 2.225 0.574 0.618
C 1.534 0.013 -0.337
C 0.796 -0.564 -1.260
C -0.653 -0.355 -1.414
C -1.386 0.550 -0.749
C -2.859 0.722 -0.917
F -0.940 -1.547 1.502
H 3.463 -0.257 2.159
H 1.825 -0.932 2.091
H 2.101 0.684 2.751
H 2.698 1.530 0.416
H 1.269 -1.256 -1.946
H -1.149 -1.001 -2.131
H -0.955 -1.133 0.673
H -0.885 1.210 -0.048
H -3.098 1.746 -1.204
H -3.385 0.524 0.018
H -3.252 0.050 -1.678

Bond lengths, start to saddle to product (Å; atoms in order): C5-H15 1.09, 1.29, 2.25; C6-F8 1.40, 1.95, 3.11; F8-H15 2.57, 1.33, 0.93


C=NCC(=C=CC)CN=C → C#N.C=NCC(=C)/C=C\C (loss of hydrogen cyanide)

Reactant (Å):
C -1.546 -1.165 -2.462
N -1.795 -1.836 -1.416
C -1.086 -1.515 -0.175
C -0.321 -0.213 -0.142
C 0.981 -0.166 -0.280
C 2.283 -0.124 -0.403
C 3.244 -0.198 0.750
C -1.123 1.052 0.056
N -1.732 1.042 1.380
C -1.478 2.036 2.125
H -0.828 -0.342 -2.502
H -2.067 -1.428 -3.376
H -1.835 -1.501 0.616
H -0.418 -2.351 0.026
H 2.703 -0.029 -1.399
H 3.910 -1.054 0.642
H 3.866 0.697 0.788
H 2.711 -0.291 1.693
H -0.489 1.929 -0.104
H -1.940 1.073 -0.670
H -0.841 2.868 1.810
H -1.907 2.072 3.119

Transition state (Å), 41.0 kcal/mol above it:
C -1.149 -1.365 -2.366
N -1.869 -1.732 -1.464
C -1.088 -1.485 0.233
C -0.346 -0.304 0.122
C 0.655 -0.298 -0.846
C 1.951 -0.102 -1.042
C 2.939 0.146 0.058
C -1.014 1.017 0.441
N -1.747 0.942 1.693
C -1.469 1.815 2.567
H -0.018 -0.689 -1.914
H -1.245 -1.438 -3.438
H -1.969 -1.478 0.859
H -0.557 -2.425 0.191
H 2.336 -0.131 -2.055
H 3.721 -0.614 0.052
H 3.429 1.112 -0.074
H 2.448 0.131 1.028
H -0.263 1.816 0.447
H -1.741 1.248 -0.345
H -0.717 2.595 2.412
H -1.994 1.797 3.516

Product (Å), at -12.5 kcal/mol:
C -2.218 -1.022 -3.705
N -2.343 -0.273 -2.836
C 0.190 -1.093 1.369
C -0.048 -0.193 0.409
C 0.722 -0.115 -0.842
C 2.051 -0.216 -0.984
C 3.062 -0.406 0.103
C -1.170 0.811 0.497
N -1.964 0.667 1.700
C -2.102 1.704 2.416
H 0.134 0.082 -1.732
H -2.095 -1.711 -4.507
H -0.417 -1.122 2.262
H 0.968 -1.832 1.253
H 2.444 -0.133 -1.990
H 3.386 -1.447 0.166
H 3.951 0.192 -0.099
H 2.662 -0.125 1.075
H -0.753 1.824 0.401
H -1.829 0.653 -0.360
H -1.647 2.666 2.162
H -2.698 1.647 3.321

Changing bonds at start, saddle and product (Å; atoms numbered as listed): C1-H11 1.09, 1.39, 3.26; N2-C3 1.46, 1.88, 4.98; C5-H11 2.87, 1.32, 1.08